Computed reactions, easiest found (gas phase, no zero-point energy; reactants and products apart; closed-shell steps only)

C=NCC(C)N(C)NC

| product | barrier (kcal/mol) | reaction energy (kcal/mol) | kind |
|---|---|---|---|
| C=CN(C)NC.C=NC | 61.6 ± 0.6 | 21.6 ± 0.6 |  |
| C=C(CNC)N(C)NC | 66.8 ± 0.6 | 2.6 ± 0.6 |  |
| C=N.C=NCC(C)NC | 67.3 ± 0.6 | -3.1 ± 0.6 |  |


C#CC(S)PO.C=C(N)OCN

| product | barrier (kcal/mol) | reaction energy (kcal/mol) | kind |
|---|---|---|---|
| NCO[C@]1(N)CC=C1[C@H](S)PO | 32.1 ± 0.8 | -27.1 ± 0.8 | [2+2] cycloaddition |
| C#C[C@H](PO)SC[C@H](N)OCN | 73.7 ± 0.9 | -15.5 ± 0.8 | addition |


C/C(S)=C(\C)Cl.SC1CN1CCl

| product | barrier (kcal/mol) | reaction energy (kcal/mol) | kind |
|---|---|---|---|
| C[C@H](Cl)[C@@](C)(S)S[C@@H]1CN1CCl | 44.0 ± 2.2 | -19.8 ± 0.8 | addition |
| C[C@H](S)[C@@](C)(Cl)S[C@H]1CN1CCl | 47.9 ± 0.8 | -19.9 ± 0.8 | addition |


CC(=C\CCl)/N=C(\F)CCBr

| product | barrier (kcal/mol) | reaction energy (kcal/mol) | kind |
|---|---|---|---|
| C=CC(=C)/N=C(\F)CCBr.Cl | 40.7 ± 0.8 | 16.0 ± 0.8 | loss of hydrogen chloride |
| C/C(=C\CCl)N=C=CCBr.F | 54.6 ± 0.8 | 26.9 ± 0.8 | loss of hydrogen fluoride |
| Br.C=C/C(F)=N/C(C)=C/CCl | 60.0 ± 0.8 | 19.2 ± 0.8 | loss of hydrogen bromide |
| C/C(CCCl)=N/[C@]1(F)C[C@H]1Br | 68.5 ± 0.8 | 17.9 ± 0.8 |  |
| C/C(=C\CCl)N/C(F)=C/CBr | 70.8 ± 0.8 | 8.4 ± 0.8 | [1,3] hydrogen shift |


B.[N-]=[N+]=CC(F)(F)F

| product | barrier (kcal/mol) | reaction energy (kcal/mol) | kind |
|---|---|---|---|
| [BH2-]=N/[NH+]=C\C(F)(F)F | 27.4 ± 0.6 | -34.9 ± 0.6 | addition |
| [BH3-]/N=[N+](/F)C=C(F)F | 63.1 ± 0.6 | 43.9 ± 0.6 |  |


ClC#COCC1CC1

| product | barrier (kcal/mol) | reaction energy (kcal/mol) | kind |
|---|---|---|---|
| C=C1CC1.O=C=CCl | 40.7 ± 0.6 | -4.3 ± 0.6 |  |
| C=CCCC(Cl)=C=O | 43.3 ± 0.6 | -47.1 ± 0.6 |  |
| Cl/C=[C-]/[O+]=C\C1CC1 | 58.8 ± 0.6 | 25.3 ± 0.6 | [1,4] hydrogen shift |


N/C([O-])=C/COc1ccccc1

| product | barrier (kcal/mol) | reaction energy (kcal/mol) | kind |
|---|---|---|---|
| [NH-]/C(O)=C/COc1ccccc1 | 39.0 ± 0.8 | 16.2 ± 0.8 | [1,3] hydrogen shift |


C1CC[C@H]2PNCN[C@@H]2C1

| product | barrier (kcal/mol) | reaction energy (kcal/mol) | kind |
|---|---|---|---|
| C=NP[C@@H]1CCCC[C@H]1N | 60.4 ± 0.7 | 17.3 ± 0.7 |  |
| C=N[C@@H]1CCCC[C@H]1PN | 65.5 ± 0.8 | 12.2 ± 0.7 |  |
| [CH-]1CCC[C@H]2PNC[NH2+][C@H]12 | 86.0 ± 0.7 | 76.4 ± 0.7 | hydrogen shift |
| P=NCNC1CCCCC1 | 98.5 ± 0.7 | 26.9 ± 0.7 |  |
| CCCCC1C=NCNP1 | 107.3 ± 0.7 | 19.2 ± 0.7 |  |
| CCCCC1C=PNCN1 | 117.6 ± 0.7 | 16.9 ± 0.7 |  |